Calculated reactions, lowest barriers found (gas phase, electronic energies; products apart; closed-shell steps only)

reaction, barrier, reaction energy (kJ/mol)
CC1CCCC(=C=C=S)C1=O -> CC1CCCC2=C1OSC#C2 | 236 ± 9 | 203 ± 3
CC1CCCC(=C=C=S)C1=O -> C=CCCCC(=C=O)C=C=S | 241 ± 3 | 79 ± 3
CC1CCCC(=C=C=S)C1=O -> C/C=C/CCC(=C=O)C=C=S | 281 ± 3 | 68 ± 3
CC1CCCC(=C=C=S)C1=O -> CC1CCC=C(C#C[S-])C1=[OH+] | 321 ± 3 | 83 ± 3
C[BH-](C(C)Cl)[S+](N)C1=NC1 -> CB(SN)C(C)Cl.CC#N | 122 ± 3 | -244 ± 3
C[BH-](C(C)Cl)[S+](N)C1=NC1 -> C1=NC1.CB(SN)C(C)Cl | 157 ± 3 | -42 ± 3
C[BH-](C(C)Cl)[S+](N)C1=NC1 -> C.CC(Cl)[BH-]([S+]=N)C1=NC1 | 237 ± 3 | 103 ± 3
C=C=C(CC)C(N)C=C -> C=C1C[C@H]2[C@H](N)[C@@]12CC | 166 ± 3 | -6 ± 3
C=C=C(CC)C(N)C=C -> C=C.C=CC(N)C#CC | 241 ± 3 | 108 ± 3
C=C(C(Br)PC)N(C)O -> CPC(Br)/C(C)=[N+](\C)[O-] | 126 ± 3 | -27 ± 3
C=C(C(Br)PC)N(C)O -> C=C(C=[PH](C)Br)N(C)O | 177 ± 9 | 24 ± 3
C=C(C(Br)PC)N(C)O -> C/C(=C\Br)N(C)O.C=P | 187 ± 3 | 122 ± 3
C=C(C(Br)PC)N(C)O -> C=NC(=C)C(Br)PC.O | 237 ± 3 | -97 ± 3
C=C(C(Br)PC)N(C)O -> CP[C@H](Br)[C@@]1(C)ON1C | 273 ± 3 | 8 ± 3
S=CC1C2=CPN1BN2 -> B1N[C@]23C=PN1[C@H]2CS3 | 90 ± 9 | -162 ± 3
S=CC1C2=CPN1BN2 -> S=C/C=C1\C=[PH]=NBN1 | 103 ± 9 | -274 ± 3
S=CC1C2=CPN1BN2 -> BN1P=CC(=N)C1C=S | 129 ± 3 | -219 ± 3
S=CC1C2=CPN1BN2 -> S=CC1C2=[NH+]BN1[P-]C2 | 139 ± 9 | -45 ± 9
S=CC1C2=CPN1BN2 -> S=CC1C2=NBN1PC2 | 217 ± 3 | -38 ± 3
CO[C@]1(Br)CC[C@@H]1CO -> Br.COC1=C(CO)CC1 | 144 ± 3 | 113 ± 3
CO[C@]1(Br)CC[C@@H]1CO -> Br.COC1=CCC1CO | 147 ± 3 | 103 ± 3
CO[C@]1(Br)CC[C@@H]1CO -> C=C1CCC1(Br)OC.O | 320 ± 3 | 63 ± 3
CO[C@]1(Br)CC[C@@H]1CO -> C=O.COC1(Br)CCC1 | 412 ± 3 | 90 ± 3
CON1CSNC1(Br)ON -> Br.CON1CSN=C1ON | 66 ± 3 | 18 ± 3
CON1CSNC1(Br)ON -> COC1(ON)NSCN1Br | 133 ± 3 | -84 ± 3
CON1CSNC1(Br)ON -> CON1CSNC1=O.NBr | 141 ± 4 | -96 ± 3
CC1CC1=C=NC(=N)O -> C[C@H]1C[C@H]1C#N.N=C=O | 109 ± 3 | -145 ± 3
CC1CC1=C=NC(=N)O -> CC1CC1=C=NC(N)=O | 148 ± 3 | -62 ± 3
CC1CC1=C=NC(=N)O -> CC1CC1=C=N.N=C=O | 188 ± 3 | 10 ± 3
CC1CC1=C=NC(=N)O -> C/C=C1/C/C1=N\C(=N)O | 193 ± 9 | 9 ± 3
CC1CC1=C=NC(=N)O -> C=CCC=C=NC(=N)O | 269 ± 3 | -50 ± 3